Lowest calculated barriers found (gas phase, electronic energies; relative to separate molecules; products apart, ions in contact; closed-shell steps only; from a machine-learned potential)

**C#CCS(=O)[O-]**
1. O=S1C[C-]=CO1; barrier 23.3 ± 0.4 kcal/mol; energy change 22.2 ± 0.4 kcal/mol  (ring closure (ring of 5))
2. [C-]#CCS(=O)O; barrier 33.0 ± 0.4 kcal/mol; energy change 27.6 ± 0.4 kcal/mol  ([1,5] hydrogen shift)
3. [CH-]=C=CS(=O)O; barrier 39.0 ± 0.4 kcal/mol; energy change 25.8 ± 0.4 kcal/mol  ([1,3] hydrogen shift)

* * *

**C=C(F)C1CCC1=N**
1. C/C(F)=C/CCC#N; barrier 34.0 ± 0.6 kcal/mol; energy change -24.4 ± 0.6 kcal/mol
2. C=C(F)CCCC#N; barrier 77.5 ± 0.6 kcal/mol; energy change -23.1 ± 0.6 kcal/mol
3. C=C(F)C(C#N)CC; barrier 84.8 ± 0.6 kcal/mol; energy change -19.1 ± 0.6 kcal/mol

* * *

**CC1=NCNS1.O=C1CPC1=O**
1. C=C1SNCN1C1(O)PCC1=O; barrier 24.1 ± 0.8 kcal/mol; energy change -3.9 ± 0.8 kcal/mol  (addition)
2. C[C@@]1([C@]2(O)CPC2=O)N=CNS1; barrier 32.6 ± 0.8 kcal/mol; energy change -17.8 ± 0.8 kcal/mol  (addition)
3. CPC(=O)C(=O)N1CN=C(C)S1; barrier 46.9 ± 0.8 kcal/mol; energy change -31.0 ± 0.8 kcal/mol

* * *

**C=CC(=S)CCC(C)=O**
1. C=CC1=CCC(C)(O)S1; barrier 34.5 ± 0.6 kcal/mol; energy change -6.0 ± 0.6 kcal/mol
2. C=CC1(S)CC=C(C)O1; barrier 38.6 ± 0.6 kcal/mol; energy change 5.5 ± 0.6 kcal/mol
3. CC12CCC(=CCO1)S2; barrier 46.3 ± 0.6 kcal/mol; energy change 23.8 ± 0.7 kcal/mol
4. C=C=C1CCC(C)(O)S1; barrier 51.9 ± 0.6 kcal/mol; energy change 9.7 ± 0.6 kcal/mol

* * *

**C=COC(C)C(=C/C)/N=N/C**
1. C/C=C(\N=N\C)C(C)CC=O; barrier 37.8 ± 0.8 kcal/mol; energy change -15.0 ± 0.8 kcal/mol  ([3,3] sigmatropic shift)
2. C/C=C(/N=N/C)C(C)CC=O; barrier 38.3 ± 0.8 kcal/mol; energy change -14.1 ± 0.8 kcal/mol  ([3,3] sigmatropic shift)

* * *

**COC1C=CCON1**
1. C1=CNOCC1.C=O; barrier 51.4 ± 0.6 kcal/mol; energy change 10.7 ± 0.6 kcal/mol  (loss of formaldehyde)
2. C1=CCON=C1.CO; barrier 53.4 ± 0.6 kcal/mol; energy change 7.0 ± 0.6 kcal/mol  (loss of methanol)
3. COC(N)/C=C\C=O; barrier 59.6 ± 2.1 kcal/mol; energy change -35.0 ± 0.6 kcal/mol
4. C1=CNOC=C1.CO; barrier 64.4 ± 0.6 kcal/mol; energy change 16.3 ± 0.6 kcal/mol  (loss of methanol)
5. COC1C=C[CH-]O[NH2+]1; barrier 67.2 ± 0.6 kcal/mol; energy change 57.6 ± 0.6 kcal/mol  (hydrogen shift)
6. CO/C=C/C=C\ON; barrier 67.7 ± 0.6 kcal/mol; energy change 8.9 ± 0.6 kcal/mol

* * *

**CC(C=O)B(O)C(C)(C)O**
1. C[C@@H]1B(O)C(C)(C)O[C@@H]1O; barrier 41.1 ± 0.7 kcal/mol; energy change -3.1 ± 0.7 kcal/mol
2. C=CC=O.CC(C)(O)BO; barrier 50.7 ± 0.7 kcal/mol; energy change 32.6 ± 0.7 kcal/mol
3. CC1(C)OB1O.CCC=O; barrier 61.4 ± 0.7 kcal/mol; energy change 12.4 ± 0.7 kcal/mol
4. C/C(=C/O)B(O)C(C)(C)O; barrier 63.5 ± 0.7 kcal/mol; energy change 7.2 ± 0.7 kcal/mol  ([1,3] hydrogen shift)
5. C=CB(O)C(C)(C)O.C=O; barrier 74.2 ± 0.7 kcal/mol; energy change 34.9 ± 0.7 kcal/mol  (loss of formaldehyde)
6. C.CC(=O)B(O)C(C)C=O; barrier 87.8 ± 0.7 kcal/mol; energy change 11.2 ± 0.7 kcal/mol  (loss of methane)
7. CC(BO)C=O.CC(C)=O; barrier 95.6 ± 0.7 kcal/mol; energy change 15.6 ± 0.7 kcal/mol  (loss of acetone)

* * *

**CSCC(=S)CC#N**
1. C=C(S)CC#N.C=S; barrier 39.4 ± 0.6 kcal/mol; energy change 29.9 ± 0.6 kcal/mol
2. CSC/C(S)=C\C#N; barrier 54.9 ± 0.6 kcal/mol; energy change -2.2 ± 0.6 kcal/mol  ([1,3] hydrogen shift)
3. CSC/C(S)=C/C#N; barrier 58.1 ± 0.6 kcal/mol; energy change -1.6 ± 0.6 kcal/mol
4. N#CCC1(S)CSC1; barrier 73.2 ± 0.6 kcal/mol; energy change -0.7 ± 0.6 kcal/mol
5. CSCC(=S)C1C=N1; barrier 75.7 ± 2.1 kcal/mol; energy change 39.8 ± 0.6 kcal/mol
6. CSCc1ccns1; barrier 79.5 ± 0.6 kcal/mol; energy change -13.1 ± 0.6 kcal/mol

* * *

**CCN1OCC1(C)S**
1. CC[NH+]1OCC1(C)[S-]; barrier 26.6 ± 0.6 kcal/mol; energy change 13.8 ± 0.6 kcal/mol  ([1,3] hydrogen shift)
2. C=O.CC/N=C(/C)S; barrier 40.5 ± 2.1 kcal/mol; energy change -28.7 ± 0.6 kcal/mol  (retro-[2+2] cycloaddition)
3. CCN1OC=C1C.S; barrier 47.3 ± 0.6 kcal/mol; energy change 22.0 ± 0.6 kcal/mol  (loss of hydrogen sulfide)
4. CC[N-]OCC(C)=[SH+]; barrier 51.1 ± 2.1 kcal/mol; energy change 41.0 ± 2.1 kcal/mol  (ring opening)
5. CCNOCC(C)=S; barrier 66.7 ± 0.6 kcal/mol; energy change -3.7 ± 0.6 kcal/mol

* * *

**N/C(CO)=N/O.O=CBr**
1. N/C(CO)=[N+](/O)C=O.[Br-]; barrier 1.0 ± 0.7 kcal/mol; energy change -17.1 ± 0.7 kcal/mol  (substitution at carbon)
2. Br.O=CN/C(CO)=N/O; barrier 12.1 ± 0.7 kcal/mol; energy change -5.7 ± 0.7 kcal/mol
3. Br.N/C(COC=O)=N/O; barrier 17.9 ± 0.7 kcal/mol; energy change -11.8 ± 0.7 kcal/mol
4. N/C(CO)=N/OC(O)Br; barrier 35.3 ± 0.6 kcal/mol; energy change -10.7 ± 0.6 kcal/mol  (addition)
5. OC/C(=N\O)NC(O)Br; barrier 35.4 ± 0.6 kcal/mol; energy change -12.3 ± 0.6 kcal/mol  (addition)
6. N/C(=C/O)N(O)C(O)Br; barrier 38.4 ± 0.6 kcal/mol; energy change 1.6 ± 0.6 kcal/mol  (addition)

* * *

**CC#COC(Cl)CC**
1. C/C=C\Cl.CC=C=O; barrier 37.8 ± 0.6 kcal/mol; energy change -11.2 ± 0.6 kcal/mol
2. CC#CO/C=C\C.Cl; barrier 51.5 ± 0.6 kcal/mol; energy change 19.9 ± 0.6 kcal/mol  (loss of hydrogen chloride)
3. CC#CO/C=C/C.Cl; barrier 52.0 ± 0.6 kcal/mol; energy change 19.3 ± 0.6 kcal/mol  (loss of hydrogen chloride)
4. C/C=C\Cl.CC#CO; barrier 64.5 ± 0.6 kcal/mol; energy change 17.8 ± 0.6 kcal/mol
5. C/C=C1\CCC(Cl)O1; barrier 67.0 ± 2.1 kcal/mol; energy change -42.3 ± 0.6 kcal/mol

* * *

**CCS/C(=C(\C)CC)C(C)O**
1. C=C.CC[C@@H](C)C(=S)[C@H](C)O; barrier 48.3 ± 0.8 kcal/mol; energy change 20.8 ± 0.8 kcal/mol  (loss of ethylene)
2. C=C(CC)C(=S)C(C)O.CC; barrier 61.6 ± 0.8 kcal/mol; energy change 16.3 ± 0.8 kcal/mol  (loss of ethane)